Calculated reaction path (electronic energies, gas phase; ±3 kJ/mol)

C=CSC(F)(Cl)C(C)=O → C/C(OCC=S)=C(/F)Cl ([3,3] sigmatropic shift)

15
reactant, positions in Å
C -1.09 2.51 0.37
C -0.35 1.76 -0.45
S 1.19 1.09 0.07
C 1.13 -0.47 -0.85
F 1.10 -0.24 -2.18
Cl 2.61 -1.36 -0.46
C -0.12 -1.28 -0.44
C -0.12 -1.93 0.91
O -1.05 -1.32 -1.21
H -1.99 2.98 0.00
H -0.81 2.68 1.40
H -0.63 1.58 -1.48
H 0.29 -2.94 0.81
H 0.49 -1.39 1.62
H -1.14 -2.01 1.26

15
transition state, 168 kJ/mol above the reactant
C -1.28 1.38 -0.09
C -0.10 1.92 -0.65
S 1.34 1.43 -0.00
C 1.08 -0.78 -0.94
F 1.00 -0.45 -2.23
Cl 2.52 -1.64 -0.56
C -0.08 -0.89 -0.18
C -0.05 -1.44 1.21
O -1.14 -0.31 -0.65
H -2.23 1.60 -0.54
H -1.29 1.21 0.98
H -0.14 2.32 -1.66
H 0.36 -2.44 1.22
H 0.57 -0.81 1.86
H -1.06 -1.46 1.59

15
product, 94 kJ/mol relative to the reactant
C -0.99 1.28 0.06
C 0.28 1.96 -0.33
S 1.21 2.79 0.69
C 0.58 -1.33 -1.33
F 0.42 -0.85 -2.56
Cl 1.76 -2.56 -1.24
C -0.16 -0.88 -0.31
C -0.04 -1.34 1.10
O -1.14 0.03 -0.61
H -1.84 1.89 -0.27
H -1.05 1.17 1.14
H 0.55 1.87 -1.38
H 0.66 -2.16 1.19
H 0.29 -0.53 1.75
H -1.02 -1.68 1.46

Bond lengths, start to saddle to product (Å; atoms in order): S3–C4 1.81, 2.42, 4.63; C1–O9 4.14, 1.79, 1.42